Calculated start, saddle point and product (gas phase, no zero-point energy; from a machine-learned potential, ±0.6 kcal/mol)

CCC(=S)C(C)=N → CCC1(S)N=C1C

Reactant (Å):
C 0.89 1.47 0.91
C -0.48 1.18 0.29
C -0.88 -0.24 0.57
S -1.94 -0.62 1.73
C -0.20 -1.32 -0.24
C 0.32 -0.96 -1.60
N -0.05 -2.51 0.18
H 1.21 2.48 0.68
H 1.65 0.78 0.55
H 0.84 1.36 2.00
H -0.44 1.35 -0.79
H -1.23 1.85 0.71
H -0.48 -0.59 -2.24
H 0.76 -1.85 -2.05
H 1.08 -0.18 -1.56
H -0.49 -2.59 1.11

Transition state (Å), 54.0 kcal/mol above it:
C 0.77 1.52 0.98
C -0.49 1.13 0.21
C -0.82 -0.32 0.39
S -1.68 -0.79 1.78
C -0.07 -1.38 -0.34
C 0.52 -1.04 -1.69
N 0.08 -2.47 0.26
H 1.00 2.58 0.82
H 1.63 0.93 0.66
H 0.63 1.35 2.05
H -0.36 1.34 -0.85
H -1.34 1.71 0.58
H -0.25 -0.61 -2.34
H 0.92 -1.94 -2.14
H 1.32 -0.31 -1.59
H -1.30 -2.09 1.47

Product (Å), at +21.8 kcal/mol:
C 1.00 1.27 1.85
C 0.23 1.19 0.53
C -0.28 -0.20 0.25
S -1.68 -0.65 1.30
C -0.03 -0.91 -0.98
C -0.35 -1.21 -2.38
N 0.74 -1.29 -0.05
H 1.37 2.28 2.02
H 1.85 0.59 1.82
H 0.36 0.99 2.69
H 0.87 1.49 -0.29
H -0.62 1.89 0.54
H -1.38 -1.56 -2.45
H 0.32 -1.97 -2.76
H -0.27 -0.31 -2.99
H -1.55 -1.97 1.13

Bond lengths, start to saddle to product (Å; atoms in order): N7–H16 1.02, 1.88, 2.66; C3–N7 2.45, 2.34, 1.52; S4–H16 2.53, 1.40, 1.34


CS/C(N)=C/C(C)ON → C/C=C/C(N)SC.N=O

Reactant (Å):
C -3.25 0.86 1.39
S -1.58 1.54 1.43
C -0.80 0.52 0.22
N -1.36 0.55 -1.05
C 0.27 -0.22 0.57
C 1.06 -1.06 -0.40
C 2.37 -1.52 0.20
O 1.25 -0.41 -1.67
N 1.93 0.84 -1.58
H -3.25 -0.18 1.73
H -3.68 0.92 0.40
H -3.85 1.46 2.08
H -1.78 1.44 -1.28
H -0.73 0.22 -1.77
H 0.56 -0.24 1.61
H 0.47 -1.94 -0.70
H 2.97 -0.68 0.54
H 2.18 -2.16 1.06
H 2.95 -2.09 -0.54
H 1.50 1.35 -0.82
H 2.88 0.62 -1.28

Transition state (Å), 48.1 kcal/mol above it:
C -2.43 1.06 1.68
S -1.10 2.05 0.97
C -0.39 0.84 -0.13
N -1.16 0.55 -1.27
C 0.37 -0.25 0.45
C 0.66 -1.39 -0.21
C 1.60 -2.43 0.30
O 1.66 0.42 -2.08
N 1.62 1.52 -1.46
H -2.02 0.20 2.21
H -3.11 0.73 0.90
H -2.96 1.70 2.38
H -1.57 1.39 -1.65
H -0.60 0.08 -1.98
H 0.84 -0.04 1.40
H 0.17 -1.60 -1.15
H 2.00 -2.15 1.27
H 1.11 -3.39 0.38
H 2.44 -2.55 -0.40
H 0.61 1.57 -0.72
H 2.37 1.53 -0.74

Product (Å), at +26.3 kcal/mol:
C -2.39 0.60 1.53
S -1.39 2.07 1.28
C -0.24 1.46 -0.00
N -0.98 1.12 -1.21
C 0.56 0.31 0.51
C 0.42 -0.96 0.10
C 1.22 -2.10 0.64
O 2.38 -1.05 -2.89
N 1.95 -0.04 -2.39
H -1.81 -0.20 2.00
H -2.79 0.25 0.58
H -3.20 0.89 2.19
H -1.51 1.93 -1.51
H -0.33 0.87 -1.95
H 1.27 0.55 1.30
H -0.31 -1.18 -0.66
H 1.93 -1.77 1.39
H 0.57 -2.85 1.08
H 1.78 -2.60 -0.16
H 0.43 2.32 -0.12
H 2.55 0.20 -1.56

Changing bonds at start, saddle and product (Å; atoms numbered as listed): C6–O8 1.44, 2.78, 3.58; N9–H20 1.02, 1.25, 3.61; C3–H20 2.65, 1.37, 1.10